[R]C(O)CC=O (loss of acetaldehyde): computed barriers for 29 substituents R (gas phase, no zero-point energy; products apart; closed-shell steps only; lowest routes found; ±0.5 kcal/mol)

R = dimethylphosphino: CP(C)C(O)CC=O → CC=O.CP(C)C=O

R,barrier / kcal/mol,reaction energy / kcal/mol
trimethylsilyl,92,20
4-(trifluoromethyl)phenyl,72,13
silyl,95,20
H,95,20
dihydroxyboryl,92,18
propynyl,70,15
methoxymethyl,94,18
oxiranyl,94,17
difluoromethyl,98,22
methyl,90,15
fluoro,89,9
chloromethyl,93,18
fluoromethyl,94,19
ethynyl,95,16
hydroxymethyl,91,17
cyanomethyl,94,19
methoxycarbonyl,99,21
propargyl,93,18
carboxy,99,19
dimethylphosphino,92,16
2-furyl,67,12
trifluoromethyl,99,24
allyl,88,16
phenoxy,72,6
isopropyl,92,15
2-oxopropyl,93,18
cyano,99,21
bromo,93,13
carbamoyl,94,20